Easiest computed reactions found for CSC(=O)CC(C)=O, by partner (gas phase, no zero-point energy; relative to separate molecules; ±0.8 kcal/mol)

| partner | products | barrier (kcal/mol) | reaction energy (kcal/mol) |
|---|---|---|---|
| formic acid | CSC(=O)CC(C)(O)OC=O | 10 | -9 |
| hydroxylamine | CSC(=O)CC(C)(O)ON | 33 | -11 |
| isoprene | CSC(=O)CC1(C)CC(C)=CCO1 | 28 | -22 |
| hydrogen cyanide | CSC(=O)/C=C(/C)OC=N | 37 | +1 |
| formonitrile oxide | CSC(=O)CC1(C)OC=NO1 | 15 | -36 |
| dimethylborane | CSC(=O)CC(C)OB(C)C | 4 | -52 |
| 1,3-butadiene | C=CC(C)OC(=C)CC(=O)SC | 41 | -4 |
| imidazole | CSC(=O)/C=C(\C)OC1CN=CN1 | 41 | +7 |
| cyclopentadiene | CSC(=O)CC(C)(O)C1C=CC=C1 | 34 | -11 |
| 2-methoxybutadiene | COC1=CCOC(CC(C)=O)(SC)C1 | 37 | -13 |
| hydrazine | CSC(=O)CC(C)(O)NN | 26 | -16 |
| hydrogen fluoride | CSC(O)(F)CC(C)=O | 35 | -1 |
| aniline | CSC(=O)C[C@](C)(O)[C@H]1C=CC=CC1=N | 30 | +11 |